Lowest calculated barriers found (electronic energies, gas phase; reactants and products apart; closed-shell steps only)

reactant: C[C@H]1C[C@H](S)O[C@@H](CCl)O1
product: C[C@@H](CC=S)O[C@@H](O)CCl
reaction energy: 11.9 ± 0.7 kcal/mol
barrier: 42.7 ± 0.7 kcal/mol

reactant: C[C@H]1C[C@H](S)O[C@@H](CCl)O1
product: C[C@H]1C=CO[C@@H](CCl)O1.S
reaction energy: 20.0 ± 0.7 kcal/mol
barrier: 61.4 ± 0.7 kcal/mol

reactant: C[C@H]1C[C@H](S)O[C@@H](CCl)O1
product: C=CC[C@H](S)O[C@H](O)CCl
reaction energy: 16.1 ± 0.7 kcal/mol
barrier: 70.0 ± 0.7 kcal/mol

reactant: C[C@H]1C[C@H](S)O[C@@H](CCl)O1
product: C[C@@H](C[C@@H](O)S)O/C=C/Cl
reaction energy: 21.0 ± 0.7 kcal/mol
barrier: 71.0 ± 0.7 kcal/mol

reactant: C[C@H]1C[C@H](S)O[C@@H](CCl)O1
product: C[C@H]1C[C@H](S)OC[C@@H](Cl)O1
reaction energy: 10.4 ± 0.7 kcal/mol
barrier: 75.3 ± 0.7 kcal/mol

reactant: C[C@H]1C[C@H](S)O[C@@H](CCl)O1
product: C[C@H](O)C[C@H](S)O/C=C/Cl
reaction energy: 23.4 ± 0.7 kcal/mol
barrier: 83.2 ± 0.7 kcal/mol

* * *

reactant: CC#CC(O)(CN)CF
product: C=N.CC=C=C(O)CF
reaction energy: 27.8 ± 0.6 kcal/mol
barrier: 55.3 ± 0.6 kcal/mol

reactant: CC#CC(O)(CN)CF
product: CC(O)=C=C(CN)CF
reaction energy: 1.7 ± 0.6 kcal/mol
barrier: 69.3 ± 0.6 kcal/mol

reactant: CC#CC(O)(CN)CF
product: CC(=C=C(O)CF)CN
reaction energy: 4.2 ± 0.6 kcal/mol
barrier: 71.2 ± 0.6 kcal/mol

reactant: CC#CC(O)(CN)CF
product: C=C=C=C(CN)CF.O
reaction energy: 25.4 ± 0.6 kcal/mol
barrier: 73.5 ± 0.6 kcal/mol

reactant: CC#CC(O)(CN)CF
product: CC#C/C(=C/F)CN.O
reaction energy: 12.8 ± 0.6 kcal/mol
barrier: 74.9 ± 0.6 kcal/mol

reactant: CC#CC(O)(CN)CF
product: C/C=C1/OC1(CN)CF
reaction energy: 8.1 ± 0.6 kcal/mol
barrier: 78.7 ± 0.6 kcal/mol

reactant: CC#CC(O)(CN)CF
product: CC1=CC(O)(CF)CN1
reaction energy: -28.5 ± 0.6 kcal/mol
barrier: 83.2 ± 0.7 kcal/mol

reactant: CC#CC(O)(CN)CF
product: C#CC.NCC(=O)CF
reaction energy: 16.4 ± 0.6 kcal/mol
barrier: 84.6 ± 0.7 kcal/mol

* * *

reactant: C[Si@H](N)CO[C@@H]1S[C@H]1O
product: C[Si@H](N)CO[C@H](S)C=O
reaction energy: -4.5 ± 0.7 kcal/mol
barrier: 33.9 ± 0.7 kcal/mol

reactant: C[Si@H](N)CO[C@@H]1S[C@H]1O
product: C[SiH](N)COCSC=O
reaction energy: -9.3 ± 0.6 kcal/mol
barrier: 82.6 ± 0.7 kcal/mol

* * *

reactant: c1c[pH][nH]oo1
product: O=CC=[PH]=[NH+][O-]
reaction energy: -26.3 ± 0.4 kcal/mol
barrier: 4.7 ± 0.4 kcal/mol

* * *

reactant: C=C(CC)CCOCO
product: C=C(CC)CCO.C=O
reaction energy: 17.0 ± 0.4 kcal/mol
barrier: 48.1 ± 0.4 kcal/mol

reactant: C=C(CC)CCOCO
product: CCC1CCOCOC1
reaction energy: -8.5 ± 0.4 kcal/mol
barrier: 66.2 ± 0.4 kcal/mol

reactant: C=C(CC)CCOCO
product: CC[C@H]1C[C@H]1COCO
reaction energy: 6.9 ± 0.4 kcal/mol
barrier: 80.6 ± 2.0 kcal/mol

reactant: C=C(CC)CCOCO
product: C=C(CC)CC.O=CO
reaction energy: -11.6 ± 0.4 kcal/mol
barrier: 91.8 ± 2.0 kcal/mol

reactant: C=C(CC)CCOCO
product: CC[C@]1(C)CCO[C@@H]1O
reaction energy: -22.4 ± 0.4 kcal/mol
barrier: 93.1 ± 0.4 kcal/mol

* * *

reactant: BrC1CC[SiH2]1.CCF
product: CCC(Br)CC[SiH2]F
reaction energy: -72.2 ± 0.6 kcal/mol
barrier: 52.1 ± 0.6 kcal/mol

reactant: BrC1CC[SiH2]1.CCF
product: CC.F[Si@H]1CC[C@H]1Br
reaction energy: -51.9 ± 0.6 kcal/mol
barrier: 55.6 ± 0.6 kcal/mol

reactant: BrC1CC[SiH2]1.CCF
product: CC.F[Si@H]1CC[C@@H]1Br
reaction energy: -53.5 ± 0.6 kcal/mol
barrier: 55.7 ± 0.6 kcal/mol

reactant: BrC1CC[SiH2]1.CCF
product: CCCCC(Br)[SiH2]F
reaction energy: -69.9 ± 0.6 kcal/mol
barrier: 59.8 ± 0.6 kcal/mol

* * *

reactant: C[C@H]1C[C@H]2CN2C1=O
product: CC1CCC=NC1=O
reaction energy: -17.6 ± 0.6 kcal/mol
barrier: 59.9 ± 2.1 kcal/mol

reactant: C[C@H]1C[C@H]2CN2C1=O
product: C=CCC(C)N=C=O
reaction energy: -10.8 ± 0.6 kcal/mol
barrier: 75.0 ± 2.1 kcal/mol

reactant: C[C@H]1C[C@H]2CN2C1=O
product: C[C@H](C=O)C[C@H]1C=N1
reaction energy: 31.3 ± 0.6 kcal/mol
barrier: 77.6 ± 0.6 kcal/mol

reactant: C[C@H]1C[C@H]2CN2C1=O
product: CC(=C=O)CC1CN1
reaction energy: 26.0 ± 0.6 kcal/mol
barrier: 88.3 ± 0.6 kcal/mol

reactant: C[C@H]1C[C@H]2CN2C1=O
product: C[C@H]1C[C@H]2COC1=N2
reaction energy: 67.8 ± 0.6 kcal/mol
barrier: 89.0 ± 2.1 kcal/mol

* * *

reactant: C[C@H]1C=CCO[C@@]1(Cl)SN
product: C=C/C=C/C.NSC(=O)Cl
reaction energy: 10.7 ± 0.7 kcal/mol
barrier: 49.0 ± 0.7 kcal/mol

reactant: C[C@H]1C=CCO[C@@]1(Cl)SN
product: C[C@H]1[C@@H]2CCO[C@@]1(Cl)SN2
reaction energy: -6.2 ± 0.7 kcal/mol
barrier: 65.0 ± 1.0 kcal/mol

reactant: C[C@H]1C=CCO[C@@]1(Cl)SN
product: C.NSC1(Cl)C=CC=CO1
reaction energy: 15.2 ± 0.7 kcal/mol
barrier: 84.6 ± 0.7 kcal/mol

reactant: C[C@H]1C=CCO[C@@]1(Cl)SN
product: C[C@H]1C[C@@H]2CO[C@@]1(Cl)SN2
reaction energy: -2.9 ± 0.7 kcal/mol
barrier: 91.5 ± 0.7 kcal/mol